Easiest reactions found, calculated (electronic energies, gas phase; relative to separate molecules; products apart, ions in contact; closed-shell steps only; machine-learned potential)

Reactions of ClOC1=CC1.OC=C=C=CP

| product | barrier (kcal/mol) | reaction energy (kcal/mol) |
|---|---|---|
| O=C1C[C@@H]1C(=C=CP)[C@H](O)Cl | 12.7 ± 2.1 | -100.3 ± 0.8 |
| O=CC(=C=CP)[C@@H]1C[C@H]1OCl | 18.8 ± 0.8 | -72.6 ± 0.8 |
| O[C@@H]1C#C[C@H](P)[C@@H]2C[C@]12OCl | 20.1 ± 0.8 | -41.2 ± 0.8 |

Reactions of CO/C(Cl)=C\N=O

| product | barrier (kcal/mol) | reaction energy (kcal/mol) |
|---|---|---|
| COC1(Cl)C=NO1 | 37.7 ± 0.6 | -2.1 ± 0.5 |
| C/[N+]([O-])=C\C(=O)Cl | 40.0 ± 0.5 | -29.7 ± 0.5 |
| CO/N=C\C(=O)Cl | 43.9 ± 0.5 | -25.9 ± 0.5 |
| COC(Cl)=C=NO | 58.4 ± 0.5 | 9.7 ± 0.5 |

Reactions of CC[C@@](N)(NC)[C@H](O)F

| product | barrier (kcal/mol) | reaction energy (kcal/mol) |
|---|---|---|
| CCC(N)(C=O)NC.F | 50.9 ± 0.6 | 13.7 ± 0.6 |
| CCC(=N)C(O)F.CN | 57.4 ± 0.6 | 14.9 ± 0.6 |
| CC/C(=N/C)C(O)F.N | 61.9 ± 0.6 | 16.8 ± 0.6 |

Reactions of C[C@@H]1C[C@H](C)[C@]1(C)Cl

| product | barrier (kcal/mol) | reaction energy (kcal/mol) |
|---|---|---|
| C=C1[C@H](C)C[C@@H]1C.Cl | 54.9 ± 0.6 | 23.1 ± 0.6 |
| C=C(Cl)C(C)CCC | 65.9 ± 2.1 | 0.9 ± 0.6 |

Reactions of CC(O)/C(O)=C(\F)CCF

| product | barrier (kcal/mol) | reaction energy (kcal/mol) |
|---|---|---|
| C=C/C(F)=C(\O)C(C)O.F | 60.7 ± 0.7 | 9.6 ± 0.7 |
| C[C@@H](O)C(=O)[C@H](F)CCF | 68.5 ± 0.7 | -10.4 ± 0.7 |
| CC(O)C(O)=C=CCF.F | 73.9 ± 0.7 | 27.7 ± 0.7 |
| C=C(F)C(=O)C(C)O.CF | 76.3 ± 0.7 | 15.8 ± 0.7 |
| CC=O.O/C=C(/F)CCF | 84.6 ± 2.1 | 19.4 ± 0.7 |
| C.O=C/C(O)=C(\F)CCF | 86.9 ± 0.7 | 17.5 ± 0.7 |

Reactions of O=CCN(CF)NS

| product | barrier (kcal/mol) | reaction energy (kcal/mol) |
|---|---|---|
| O=CC[NH+](CF)N[S-] | 34.9 ± 0.6 | 26.8 ± 0.6 |
| OC1CN(CF)NS1 | 40.9 ± 0.6 | -13.1 ± 0.6 |
| NS.O=C/C=N/CF | 59.8 ± 0.6 | -7.7 ± 0.6 |
| O/C=C/N(CF)NS | 67.2 ± 0.6 | 6.7 ± 0.6 |

Reactions of COC1CNC(C)=C1C#N

| product | barrier (kcal/mol) | reaction energy (kcal/mol) |
|---|---|---|
| CO.Cc1[nH]ccc1C#N | 54.4 ± 0.7 | -4.2 ± 0.7 |
| CC1=NCC=C1C#N.CO | 58.4 ± 0.7 | 10.8 ± 0.7 |
| C=C1NCC(OC)C1=C=N | 67.0 ± 0.7 | 32.5 ± 0.7 |
| CO/C(C)=C(\C#N)C(C)=N | 77.4 ± 0.7 | 8.3 ± 0.7 |

Reactions of CC=C=C=C(CC)CC

| product | barrier (kcal/mol) | reaction energy (kcal/mol) |
|---|---|---|
| C/C=C/C#CCC.C=C | 52.8 ± 0.4 | 18.9 ± 0.4 |
| C=CC#CC(CC)CC | 67.0 ± 0.4 | -5.6 ± 0.4 |

Reactions of CC1(C)CC2=CCC21C

| product | barrier (kcal/mol) | reaction energy (kcal/mol) |
|---|---|---|
| C=CC1=C(C)C(C)(C)C1 | 25.6 ± 0.4 | -33.6 ± 0.4 |

Reactions of CCC(O)C(=S)NCON

| product | barrier (kcal/mol) | reaction energy (kcal/mol) |
|---|---|---|
| CC[C@@H]1O[C@@]1(S)NCON | 50.5 ± 0.7 | 26.8 ± 0.7 |
| CC/C(O)=C(\S)NCON | 59.3 ± 0.7 | 11.6 ± 0.7 |
| CC.NOCNC(=S)C=O | 89.1 ± 0.7 | 16.7 ± 0.7 |

Reactions of OC1=[S+][BH-]2CC2(F)O1

| product | barrier (kcal/mol) | reaction energy (kcal/mol) |
|---|---|---|
| C=C(F)BSC(=O)O | 12.4 ± 0.6 | -30.5 ± 0.6 |
| O=C1OC2(F)C[BH-]2[SH+]1 | 47.4 ± 0.6 | 9.2 ± 0.6 |

Reactions of C=C/C=C/[S+](C)OCO

| product | barrier (kcal/mol) | reaction energy (kcal/mol) |
|---|---|---|
| C=CC(O)/C=[S+]/C.C=O | 46.0 ± 0.6 | 16.5 ± 0.6 |